Loss of methanol, calculated (gas phase, electronic energies; products apart; closed-shell steps only; from a machine-learned potential, ±0.6 kcal/mol)

(barrier, reaction energy; kcal/mol)
C=C[BH-]1[NH2+]C1NOC | C=CBNC=N.CO | 32.5 | -50.5
COC(C=S)CN | CO.N/C=C/C=S | 69.5 | +1.7
COC(C)(C)CCN | CC(C)=CCN.CO | 68.5 | +16.9
C#CC(=C=O)C(O)(CC)OC | C#CC(=C=O)C(=O)CC.CO | 46.7 | +4.7
COC(C)(C)CCN | C=C(C)CCN.CO | 65.4 | +16.9
C=C/C(=C/COC)CF | C=CC(C=C)=CF.CO | 71.9 | +13.5